Computed barriers for different R in [R]C1=CC(=O)NC1=O with vinyl alcohol (addition) (electronic energies, gas phase; relative to separate molecules; lowest routes found; ±4 kJ/mol)

R = methylsulfinyl: C=CO.CS(=O)C1=CC(=O)NC1=O → CS(=O)C1C(=O)NC(=O)C1CC=O

barrier, kJ/mol
C=CO.O=C1C=C(B(O)O)C(=O)N1 → O=CC[C@H]1C(=O)NC(=O)[C@@H]1B(O)O: 66
C=CO.O=C1C=C([SiH3])C(=O)N1 → O=CC[C@H]1C(=O)NC(=O)[C@@H]1[SiH3]: 80
C=CO.O=C1C=C(c2ccc(F)cc2)C(=O)N1 → O=CC[C@H]1C(=O)NC(=O)[C@@H]1c1ccc(F)cc1: 83
C=CO.CS(=O)C1=CC(=O)NC1=O → CS(=O)C1C(=O)NC(=O)C1CC=O: 87
C=CO.O=C1C=C(CF)C(=O)N1 → O=CC[C@H]1C(=O)NC(=O)[C@@H]1CF: 93
C=CO.N#CCC1=CC(=O)NC1=O → N#CC[C@H]1C(=O)NC(=O)[C@@H]1CC=O: 102
C=CO.O=C(O)CC1=CC(=O)NC1=O → O=CC[C@H]1C(=O)NC(=O)[C@@H]1CC(=O)O: 117
C=CO.CC(=O)OC1=CC(=O)NC1=O → CC(=O)O[C@H]1C(=O)NC(=O)[C@@H]1CC=O: 122